[1,2] shift of a group: 12 computed examples (gas phase, electronic energies; closed-shell steps only)

(barrier, reaction energy; eV)
- CCC1COCNS1 → CCC1COC[NH+]1[S-]: 2.69 ± 0.09, +0.80 ± 0.03
- O=C1OC2CCOB12 → [O+]#C[B-]12OCCC1O2: 0.27 ± 0.02, -0.24 ± 0.03
- C=C1SC1(C)Br → C=C1[C-](C)[S+]1Br: 2.06 ± 0.09, +1.30 ± 0.02
- O=[N+]([O-])c1cnco1 → O=NOc1cnco1: 2.73 ± 0.03, -0.21 ± 0.02
- CPC(N)/C=C\F → C[PH](N)=C/C=C\F: 3.00 ± 0.02, +0.32 ± 0.02
- [O-]C1(F)C=CC1=[SH+] → O=C(F)C1(S)C=C1: 0.38 ± 0.02, -1.23 ± 0.02
- COP(=O)(OC)C(C)C[N+](=O)[O-] → COP(=O)(OC)C(C)CON=O: 2.80 ± 0.04, +0.12 ± 0.04
- Cn1ccc(=O)s1 → C[s+]1nccc1[O-]: 3.11 ± 0.02, +0.90 ± 0.02
- [O-]C1(F)C=CC1=[SH+] → O=C1C(S)=CC1F: 0.41 ± 0.02, -1.89 ± 0.02
- Cn1ccc(=O)s1 → CC1C=C([O-])[S+]=N1: 2.64 ± 0.02, +1.72 ± 0.09
- C=C(Br)N(C)C → CN(C)[C]CBr: 1.61 ± 0.02, +1.26 ± 0.02
- CC(OCN)SS → CC(OCN)[SH]=S: 2.32 ± 0.02, +0.93 ± 0.02